Isomers, calculated energies in kJ/mol (gas phase, electronic energies; best shapes found)

| isomer | energy |
|---|---|
| CC(=S)C(N)(C=N)C(N)=O | 0 |
| CC(=S)[C@]1(N)C=NO[C@H]1N | 187 ± 3 |
| CC(=S)C(N)(C=N)/C=N\O | 247 ± 3 |
| CC(=S)[C@]12N[C@H]1NO[C@H]2N | 269 ± 3 |
| CC(=S)C(N)(C=N)CN=O | 304 ± 3 |
| CC(=S)[C@]1(N)[C]NO[C@H]1N | 327 ± 3 |

---

| isomer | energy |
|---|---|
| C=N[C@]1(F)SCC[C@H]1C | 0 |
| C=CCCS/C(F)=N/C | 70 ± 3 |
| C=C[C@@H](C)[C@@](F)(S)N=C | 86 ± 3 |

---

| isomer | energy |
|---|---|
| COC(=O)[C@H]1C(=O)NC(=O)[C@@H]1Br | 0 |
| COC(=O)[C@H]1C(=O)N=C(O)[C@@H]1Br | 61 ± 4 |
| COC(=O)C(CBr)C(=O)N=C=O | 69 ± 4 |

---

| isomer | energy |
|---|---|
| C=C/C(C=O)=C(/C)O | 0 |
| C=CC(C=O)C(=C)O | 51 ± 1 |
| C[C@H]1CC(=O)[C@]12CO2 | 96 ± 1 |
| C[C@H]1CC(=O)[C@@]12CO2 | 96 ± 1 |
| C=CC1(C(=C)O)CO1 | 120 ± 1 |
| C=C=C(CO)C(=C)O | 122 ± 1 |
| C=C1O[C@H](C)[C@@]12CO2 | 160 ± 1 |
| C=C[C-]([O+]=C)C(=C)O | 272 ± 1 |